Computed activation energies (gas phase, no zero-point energy; relative to separate molecules)

Reactions of Cc1ccc[nH]1.FC12NN1CO2
  C[C@@]12C=C[C@@H](N1)N1CO[C@]1(F)N2   barrier 115 ± 9 kJ/mol
  C[C@@]1(N2N3CO[C@]32F)CC=CN1   barrier 201 ± 4 kJ/mol  (addition)

Reactions of NCCOCN(O)Br
  Br.NCCOCN=O   barrier 151 ± 9 kJ/mol  (loss of hydrogen bromide)
  NCC1OC[NH+]1O.[Br-]   barrier 203 ± 9 kJ/mol  (loss of bromide)
  NCCOC(O)NBr   barrier 362 ± 2 kJ/mol

Reactions of CC(=O)NC1=NC1C
  C/C(O)=N\C1=NC1C   barrier 185 ± 2 kJ/mol  ([1,3] hydrogen shift)
  CCN=C=NC(C)=O   barrier 307 ± 3 kJ/mol
  CC(=O)/N=C1/NC1C   barrier 308 ± 2 kJ/mol  ([1,3] hydrogen shift)
  C=C(O)NC1=NC1C   barrier 309 ± 2 kJ/mol  ([1,3] hydrogen shift)
  C.CC1N=C1N=C=O   barrier 373 ± 2 kJ/mol  (loss of methane)
  C.CC(=O)/N=C1C=N/1   barrier 442 ± 2 kJ/mol  (loss of methane)

Reactions of COC1(F)NS1.C[C@@]1(N)O[C@H]1S
  CC1(N)OC1[SH]=S.COC(=N)F   barrier 59 ± 4 kJ/mol

Reactions of CS/C(=C\Cl)C12CCN1N2
  CS/C(=C\Cl)[C-]1CCN=[NH+]1   barrier 109 ± 9 kJ/mol  (ring opening)
  CS/C(=C\Cl)C1(N)CC=N1   barrier 249 ± 9 kJ/mol
  CCN1N=C1/C(=C/Cl)SC   barrier 299 ± 9 kJ/mol

Reactions of CCOC(C)(N)CS
  CC(=N)CS.CCO   barrier 217 ± 2 kJ/mol  (loss of ethanol)
  C/C(N)=C\S.CCO   barrier 236 ± 2 kJ/mol  (loss of ethanol)
  C=C(N)CS.CCO   barrier 249 ± 2 kJ/mol  (loss of ethanol)
  CCOC(C)(S)CN   barrier 295 ± 2 kJ/mol
  CC(=O)CS.CCN   barrier 313 ± 2 kJ/mol
  C=S.CCOC(C)N   barrier 322 ± 2 kJ/mol
  C=C(CS)OCC.N   barrier 325 ± 2 kJ/mol  (loss of ammonia)
  C.CCOC(=N)CS   barrier 405 ± 2 kJ/mol  (loss of methane)

Reactions of C=C=C[SiH2]C(C)(N)CC
  C=C1[CH-][SiH2]C(C)(CC)[NH2+]1   barrier 122 ± 3 kJ/mol  (ring closure (ring of 5))
  C/C=C(/C)N.C=CC=[SiH2]   barrier 227 ± 9 kJ/mol
  C=C=C[Si@@H](N)[C@H](C)CC   barrier 266 ± 3 kJ/mol
  C=C=C[SiH2]C(=C)CC.N   barrier 290 ± 3 kJ/mol  (loss of ammonia)
  C=C=C[SiH2]/C(C)=C/C.N   barrier 304 ± 3 kJ/mol  (loss of ammonia)

Reactions of CSC1CCN=C1C
  C=S.CC1=CCCN1   barrier 199 ± 2 kJ/mol
  CC1=CCC=N1.CS   barrier 239 ± 2 kJ/mol  (loss of methanethiol)
  C=C1NCCC1SC   barrier 311 ± 2 kJ/mol  ([1,3] hydrogen shift)
  C=NC(C)C(=C)SC   barrier 400 ± 2 kJ/mol

Reactions of CC1N(F)C1(C)C
  C/C=N\C(C)(C)F   barrier 141 ± 2 kJ/mol
  C/C=N/C(C)(C)F   barrier 141 ± 2 kJ/mol
  CC1=NC1(C)C.F   barrier 225 ± 2 kJ/mol  (loss of hydrogen fluoride)
  C/C(=N\F)C(C)C   barrier 234 ± 9 kJ/mol
  C=C(C)C(C)NF   barrier 239 ± 2 kJ/mol
  C=CC(C)(C)NF   barrier 248 ± 2 kJ/mol
  C=C(C)/C=N/C.F   barrier 268 ± 2 kJ/mol  (loss of hydrogen fluoride)

Reactions of COC(Cl)N=O.OC1OC=NP1
  COC(Cl)N[O-].OC1OC=[N+]=P1   barrier 92 ± 9 kJ/mol  (hydrogen transfer between molecules)
  COCCl.[O-][N+]#P1N=COC1O   barrier 165 ± 9 kJ/mol

Reactions of CC(Br)(C=O)CO
  C/C(Br)=C/O.C=O   barrier 192 ± 2 kJ/mol  (loss of formaldehyde)
  C[C@@]1(Br)CO[C@H]1O   barrier 228 ± 2 kJ/mol
  Br.C/C(C=O)=C\O   barrier 231 ± 2 kJ/mol  (loss of hydrogen bromide)
  Br.CC(C=O)C=O   barrier 252 ± 2 kJ/mol  (loss of hydrogen bromide)
  O=CC(CO)CBr   barrier 291 ± 2 kJ/mol
  C=O.CC(Br)C=O   barrier 413 ± 2 kJ/mol  (loss of formaldehyde)

Reactions of COC1(Cl)NS1.OCC1=CNC1
  CO[C@@]1(Cl)N[C@@]2(CO)CN[C@H]2S1   barrier 113 ± 9 kJ/mol